CSC1=CC1 with 13 partners: lowest calculated barriers found (gas phase, no zero-point energy; reactants and products apart; closed-shell steps only; machine-learned potential)

| partner | products | barrier (kJ/mol) | reaction energy (kJ/mol) |
|---|---|---|---|
| hydrogen bromide | CSC1(Br)CC1 | 26 ± 2 | -172 ± 2 |
| phosphaethene | CPC1C=C1SC | 39 ± 2 | -125 ± 2 |
| hydrogen chloride | CSC1(Cl)CC1 | 51 ± 2 | -163 ± 2 |
| 2-methoxybutadiene | COC1=CC[C@@]2(SC)C[C@H]2C1 | 63 ± 3 | -282 ± 3 |
| 1-methoxybutadiene | CO[C@@H]1C=CC[C@@H]2C[C@@]21SC | 73 ± 3 | -272 ± 3 |
| N,N-dimethylvinylamine | CS[C@@]12C[CH-][N+](C)(C)[C@@H]1C2 | 82 ± 3 | -10 ± 3 |
| acetic acid | CS[C@@H]1C[C@H]1OC(C)=O | 112 ± 3 | -149 ± 3 |
| hydrogen sulfide | CSC1(S)CC1 | 128 ± 2 | -182 ± 2 |
| phosphine | C1=CC1.CSP | 154 ± 9 | -21 ± 2 |
| pyrrole | CSC1(C2C=CC=N2)CC1 | 157 ± 3 | -141 ± 3 |
| methanol | COC1(SC)CC1 | 163 ± 2 | -170 ± 2 |
| ethanol | CCOC1(SC)CC1 | 176 ± 2 | -170 ± 2 |
| hydroxylamine | CS[C@@H]1C[C@H]1NO | 192 ± 9 | -177 ± 2 |